Calculated reactions, lowest barriers found (electronic energies, gas phase; products apart; machine-learned potential, ±0.5 kcal/mol)

reaction, barrier, reaction energy (kcal/mol)
NC(=O)C(O)S>>NC(=O)C=S.O,36,15
NC(=O)C(O)S>>N=C(O)C(O)S,50,15
NC(=O)C(O)S>>NC(=O)C=O.S,51,15
NC(=O)C(O)S>>N/C(O)=C(\O)S,67,21